Loss of hydrogen cyanide, calculated (gas phase, electronic energies; products apart; closed-shell steps only; from a machine-learned potential, ±0.7 kcal/mol)

(reaction energy; kcal/mol)
CC[C@@H](C(C)=O)[C@H](S)C=N → C#N.CCC(CS)C(C)=O: +7.5
CC/C(C=N)=C\N(O)CC → C#N.CC/C=C/N(O)CC: +13.6
N#CCC#CN → C#N.C=C=C=N: +30.1
CC(C)(C)C#CC/N=C\F → C#N.C=C=C(F)C(C)(C)C: +10.8
C=NOCC(=C)CCCN → C#N.C=C(CO)CCCN: -24.8